Calculated relative energies of isomers, kcal/mol (gas phase, electronic energies; best shapes found; ±0.7 kcal/mol)

| isomer | energy |
|---|---|
| N=CCNC(=O)Cl | 0 |
| NC1CN=C(Cl)O1 | 10 |
| NC1CN1C(=O)Cl | 22 |

| isomer | energy |
|---|---|
| C[C@]1(F)CCC[Si@H]2NCN=C21 | 0 |
| C=N[Si@@H]1CCC[C@](C)(F)C1=N | 13 |
| C=N[Si@@]12CCC[C@](C)(F)[C@@H]1N2 | 15 |
| C=N[SiH2]CCCC(C)(F)C#N | 24 |
| C=N[Si@@H]1CCC[C@](C)(F)[C]N1 | 37 |

| isomer | energy |
|---|---|
| ClC(CBr)=C(CBr)CBr | 0 |
| Cl[C@]1(Br)C[C@](Br)(CBr)C1 | 5 |
| C=C(Br)C(Cl)(CBr)CBr | 6 |
| C=C(CBr)C(Cl)(Br)CBr | 8 |
| Cl[C@@]1(CBr)C[C@@]1(Br)CBr | 11 |

| isomer | energy |
|---|---|
| N[C@@]1(C=O)CCC[C@@]1(O)Cl | 0 |
| NC1=COCCCC1(O)Cl | 15 |
| C=CC[C@@](O)(Cl)[C@H](N)C=O | 17 |
| C=CCC(O)(Cl)/C(N)=C\O | 27 |